Computed reactant, transition state and product (gas phase, electronic energies; ±0.6 kcal/mol)

CN/N=C/C(C)OS → CNN[C@@H]1SO[C@@H]1C

18
reactant, positions in Å
C 1.980 0.096 -2.363
N 1.842 0.058 -0.918
N 0.525 0.151 -0.528
C 0.198 -0.381 0.581
C -1.188 -0.238 1.143
C -1.195 0.697 2.337
O -2.102 0.321 0.203
S -2.554 -0.681 -1.031
H 3.039 0.066 -2.608
H 1.472 -0.732 -2.865
H 1.565 1.033 -2.724
H 2.310 -0.743 -0.505
H 0.919 -0.935 1.191
H -1.545 -1.231 1.437
H -0.898 1.694 2.019
H -2.191 0.741 2.773
H -0.493 0.348 3.095
H -1.490 -0.496 -1.830

18
transition state, 34 kcal/mol above the reactant
C 1.566 0.357 -2.406
N 1.791 -0.011 -1.001
N 0.592 0.063 -0.303
C 0.226 -0.668 0.683
C -1.182 -0.423 1.186
C -1.235 0.750 2.152
O -1.944 -0.150 0.057
S -1.794 -1.573 -1.006
H 2.508 0.221 -2.928
H 0.783 -0.244 -2.868
H 1.300 1.411 -2.451
H 2.099 -0.975 -0.946
H 0.943 -1.339 1.137
H -1.515 -1.345 1.672
H -0.902 1.664 1.662
H -2.260 0.884 2.484
H -0.604 0.568 3.023
H -0.178 0.578 -0.741

18
product, +7 kcal/mol relative to the reactant
C 1.690 -0.422 -2.063
N 1.958 0.147 -0.748
N 0.808 0.445 0.033
C -0.216 -0.548 0.056
C -1.425 -0.237 0.966
C -1.308 0.891 1.953
O -2.388 0.083 -0.068
S -1.460 -0.619 -1.315
H 2.647 -0.628 -2.538
H 1.109 -1.352 -2.050
H 1.154 0.309 -2.667
H 2.525 -0.480 -0.196
H 0.243 -1.517 0.243
H -1.740 -1.157 1.463
H -1.003 1.814 1.464
H -2.275 1.052 2.426
H -0.576 0.645 2.720
H 0.450 1.340 -0.275

Bond lengths, start to saddle to product (Å; atoms in order): S8–H18 1.34, 2.70, 2.93; N3–H18 2.48, 1.02, 1.01; C4–S8 3.20, 2.78, 1.85


C=C(C#CC)C(C)OC → C=O.CC#C/C(C)=C\C (loss of formaldehyde)

21
reactant, positions in Å
C 1.321 -0.399 1.880
C 0.680 -0.062 0.752
C -0.434 0.836 0.756
C -1.378 1.589 0.713
C -2.515 2.501 0.672
C 1.108 -0.611 -0.594
C 1.555 0.489 -1.532
O 0.054 -1.294 -1.245
C -0.389 -2.429 -0.535
H 1.032 0.012 2.835
H 2.151 -1.090 1.850
H -3.438 1.976 0.911
H -2.387 3.308 1.392
H -2.620 2.939 -0.319
H 1.933 -1.312 -0.413
H 1.845 0.060 -2.490
H 2.400 1.029 -1.110
H 0.736 1.186 -1.695
H -0.858 -2.155 0.412
H -1.118 -2.930 -1.166
H 0.441 -3.113 -0.331

21
transition state, 47 kcal/mol above the reactant
C 0.635 -1.060 1.615
C 0.656 -0.032 0.650
C -0.367 0.965 0.646
C -1.218 1.823 0.657
C -2.243 2.863 0.668
C 1.361 -0.335 -0.518
C 1.401 0.562 -1.706
O 0.238 -1.674 -1.195
C -0.139 -2.579 -0.347
H 0.003 -0.946 2.486
H 1.558 -1.602 1.787
H -3.219 2.441 0.898
H -2.017 3.623 1.415
H -2.305 3.350 -0.304
H 2.213 -0.992 -0.391
H 1.607 -0.020 -2.601
H 2.191 1.305 -1.584
H 0.452 1.078 -1.824
H 0.028 -2.027 0.881
H -1.214 -2.750 -0.264
H 0.493 -3.465 -0.228

21
product, +5 kcal/mol relative to the reactant
C 0.789 -1.096 1.964
C 0.736 -0.157 0.792
C -0.431 0.671 0.704
C -1.444 1.330 0.658
C -2.653 2.146 0.597
C 1.704 -0.110 -0.139
C 1.712 0.769 -1.344
O -0.046 -1.916 -2.650
C -0.371 -2.074 -1.499
H 0.721 -0.546 2.902
H 1.714 -1.669 1.959
H -3.533 1.548 0.827
H -2.600 2.962 1.315
H -2.781 2.572 -0.395
H 2.546 -0.782 -0.014
H 1.682 0.167 -2.254
H 2.624 1.366 -1.378
H 0.855 1.439 -1.348
H -0.053 -1.788 1.939
H -1.172 -1.480 -1.034
H 0.118 -2.824 -0.860

Changing bonds at start, saddle and product (Å; atoms numbered as listed): C6–O8 1.41, 1.87, 3.55; C9–H19 1.09, 1.36, 3.46; C1–H19 3.16, 1.36, 1.09


CC(=O)NCC(O)CN[N+](=O)[O-] → CC(=O)NCC(O)C/N=[N+](\[O-])O ([1,3] hydrogen shift)

23
reactant, positions in Å
C -1.070 0.253 -0.659
C 0.370 0.526 -1.050
O 0.803 -0.618 -1.787
C 1.258 0.759 0.164
N -1.935 0.042 -1.807
N -2.129 1.134 -2.632
O -2.019 2.241 -2.133
O -2.441 0.888 -3.784
N 1.287 -0.371 1.063
C 0.523 -0.409 2.190
C 0.666 -1.656 3.025
O -0.200 0.516 2.516
H -1.469 1.057 -0.050
H -1.122 -0.668 -0.081
H 0.405 1.419 -1.680
H 1.521 -0.360 -2.369
H 0.895 1.616 0.728
H 2.273 0.971 -0.174
H -1.693 -0.738 -2.401
H 1.764 -1.204 0.772
H -0.282 -1.861 3.510
H 1.413 -1.474 3.797
H 0.978 -2.519 2.439

23
transition state, 40 kcal/mol above the reactant
C -0.988 0.157 -0.766
C 0.472 0.477 -1.044
O 1.028 -0.662 -1.695
C 1.231 0.780 0.240
N -1.750 0.015 -1.988
N -2.100 1.088 -2.639
O -1.928 2.250 -2.366
O -2.706 0.621 -3.713
N 1.240 -0.343 1.146
C 0.520 -0.349 2.302
C 0.663 -1.594 3.141
O -0.165 0.598 2.651
H -1.431 0.943 -0.153
H -1.063 -0.789 -0.236
H 0.522 1.355 -1.693
H 1.757 -0.375 -2.247
H 0.771 1.615 0.766
H 2.257 1.054 -0.013
H -2.329 -0.445 -3.047
H 1.697 -1.188 0.852
H -0.276 -1.779 3.653
H 1.432 -1.418 3.892
H 0.945 -2.466 2.554

23
product, +10 kcal/mol relative to the reactant
C -0.965 0.114 -0.710
C 0.481 0.473 -1.012
O 1.080 -0.669 -1.623
C 1.232 0.845 0.258
N -1.728 -0.190 -1.916
N -2.015 0.848 -2.567
O -1.771 2.025 -2.365
O -2.746 0.598 -3.721
N 1.297 -0.254 1.191
C 0.537 -0.287 2.321
C 0.674 -1.542 3.148
O -0.175 0.642 2.661
H -1.432 0.933 -0.161
H -0.995 -0.788 -0.105
H 0.502 1.327 -1.693
H 1.819 -0.374 -2.158
H 0.741 1.673 0.765
H 2.244 1.155 -0.010
H -2.842 -0.365 -3.697
H 1.738 -1.103 0.882
H -0.274 -1.740 3.637
H 1.426 -1.374 3.918
H 0.973 -2.404 2.555

Bond lengths, start to saddle to product (Å; atoms in order): N5–H19 1.01, 1.29, 2.11; O8–H19 2.26, 1.31, 0.97